Computed reactant, transition state and product (electronic energies, gas phase; ±0.3 kcal/mol)

Cc1coc(C)c1O → CC1=COC(C)C1=O

Reactant (Å):
C -2.5 0.5 -0.0
C -1.0 0.5 0.1
C -0.2 1.5 0.6
O 1.1 1.1 0.5
C 1.2 -0.1 0.0
C 2.5 -0.7 -0.2
C -0.1 -0.5 -0.2
O -0.5 -1.7 -0.8
H -2.9 1.4 0.4
H -2.8 0.4 -1.1
H -2.9 -0.3 0.5
H -0.4 2.5 0.9
H 2.4 -1.7 -0.6
H 3.1 -0.1 -0.8
H 3.0 -0.9 0.8
H -0.4 -2.4 -0.2

Transition state (Å), 68.9 kcal/mol above it:
C -1.4 2.2 0.1
C -0.7 0.9 -0.3
C -0.7 0.2 -1.4
O 0.1 -0.9 -1.4
C 0.6 -1.0 -0.2
C 1.5 -2.1 0.2
C 0.2 0.1 0.6
O 0.5 0.4 1.9
H -1.9 2.6 -0.8
H -2.0 2.0 0.9
H -0.6 2.9 0.4
H -1.2 0.4 -2.4
H 2.5 -2.0 -0.4
H 1.1 -3.1 -0.0
H 1.8 -2.0 1.2
H -0.4 -0.6 1.4

Product (Å), at -7.1 kcal/mol:
C -1.0 2.3 -0.0
C -0.7 0.9 -0.2
C -0.9 0.1 -1.2
O -0.5 -1.2 -1.1
C 0.1 -1.3 0.3
C 1.5 -1.8 0.2
C -0.0 0.1 0.9
O 0.3 0.4 2.0
H -1.4 2.7 -0.9
H -1.6 2.5 0.8
H -0.0 2.9 0.1
H -1.3 0.3 -2.2
H 2.1 -1.2 -0.5
H 1.5 -2.8 -0.2
H 1.9 -1.8 1.2
H -0.6 -2.0 0.8

Bond lengths, start to saddle to product (Å; atoms in order): O8–H16 0.96, 1.49, 2.81; C5–H16 2.79, 1.86, 1.09